Calculated barriers (gas phase, electronic energies; closed-shell steps only; ±3 kJ/mol)

C[C@H]1[C@@H]2OCP(O2)[C:2](C)([CH3:3])[O:1]1 → C[C@@H]([C@@H]1OCP([C:2](C)=[CH2:3])O1)[OH:1] (rearrangement): broken O1–C2, C3–H4; formed O1–H4; Ea = 275 kJ/mol

CC1(C)P2CO[C@H](O2)[C@H:2]([CH3:1])[O:3]1 → CC(C)(P1COC([CH:2]=[CH2:1])O1)[OH:3] (rearrangement): broken C1–H4, C2–O3; formed O3–H4; Ea = 286 kJ/mol

CC1(C)O[C@@H:1](C)[C@H:3]2OP1C[O:2]2 → CC1(C)O[C:1](C)=[CH:3]OP1C[OH:2] (rearrangement): broken C1–H4, O2–C3; formed O2–H4; Ea = 298 kJ/mol

C[C@@H]1OC(C)(C)[P:1]2[CH2:2]O[C@@H]1[O:3]2 → C[C@@H]1OC(C)(C)[P:1]=[CH:2]O[C@@H]1[OH:3] (rearrangement): broken P1–O3, C2–H4; formed O3–H4; Ea = 329 kJ/mol